Computed reactions, easiest found (gas phase, no zero-point energy; products apart; closed-shell steps only)

# CS[C@]1(C)N[C@]1(C)O

| product | barrier (kcal/mol) | reaction energy (kcal/mol) | kind |
|---|---|---|---|
| CSC(C)(N)C(C)=O | 50.1 ± 0.6 | -21.0 ± 0.6 |  |
| CSC(C)/N=C(\C)O | 66.3 ± 0.6 | -18.9 ± 0.6 |  |

* * *

# CC1(C#N)CSC1

| product | barrier (kcal/mol) | reaction energy (kcal/mol) | kind |
|---|---|---|---|
| C=C(C)C#N.C=S | 59.1 ± 2.1 | 27.7 ± 0.5 | retro-[2+2] cycloaddition |
| C=C(C)CSC#N | 72.1 ± 2.1 | 4.0 ± 0.5 |  |
| C[C@]12CS[C@H]1C2=N | 110.4 ± 0.5 | 40.0 ± 0.5 |  |
| N=C1CC12CSC2 | 115.5 ± 0.5 | 41.1 ± 0.5 |  |

* * *

# C=C1CCON=C1C(O)CC

| product | barrier (kcal/mol) | reaction energy (kcal/mol) | kind |
|---|---|---|---|
| C=C1C[C@H](O)N=C1[C@H](O)CC | 90.2 ± 0.8 | -37.1 ± 0.8 |  |
| C=C1CCON=C1C=O.CC | 91.8 ± 0.8 | 14.0 ± 0.8 | loss of ethane |
| C=CC(=C)[C@H](N=O)[C@@H](O)CC | 92.2 ± 0.8 | 27.2 ± 0.8 |  |
| C[C@H]1C[C@H]2CCON=C2[C@H]1O | 101.3 ± 0.8 | -13.2 ± 0.8 |  |

* * *

# C[C@H]1C=C(N)C[C@](C)(F)C1=S

| product | barrier (kcal/mol) | reaction energy (kcal/mol) | kind |
|---|---|---|---|
| C[C@]12C=C(N)C[C@](C)(F)[C@H]1S2 | 36.9 ± 0.8 | -6.5 ± 0.8 |  |
| C[C@]1(F)C[C@@]2(N)C[C@@]2(C)C1=S | 52.2 ± 0.8 | 8.5 ± 0.8 |  |
| C[C@H]1CC(=N)C[C@](C)(F)C1=S | 64.8 ± 0.8 | -2.3 ± 0.8 | [1,3] hydrogen shift |

* * *

# C/C(Cl)=C(\C)P(C)CS

| product | barrier (kcal/mol) | reaction energy (kcal/mol) | kind |
|---|---|---|---|
| C/P=C(/C)C(C)Cl.C=S | 39.3 ± 0.6 | 30.5 ± 0.6 |  |
| CCP(S)/C(C)=C(/C)Cl | 73.2 ± 0.6 | -12.1 ± 0.6 |  |

* * *

# C=C/N=C1/OCC(=N)/C1=C/C

| product | barrier (kcal/mol) | reaction energy (kcal/mol) | kind |
|---|---|---|---|
| C=C=NC1=C(CC)C(=N)CO1 | 36.8 ± 0.8 | 3.3 ± 0.8 | [1,5] hydrogen shift |
| N=C1COC2N=CCCC=C12 | 83.5 ± 0.8 | -8.7 ± 0.8 |  |
| C=C/N=C(OC)\C(C#N)=C/C | 98.4 ± 0.8 | -3.0 ± 0.8 |  |
| C=C/N=C(\C=C/C)OCC#N | 105.2 ± 0.8 | 0.5 ± 0.8 |  |

* * *

# C=C1CCC(C)(C)/C1=C/OCl

| product | barrier (kcal/mol) | reaction energy (kcal/mol) | kind |
|---|---|---|---|
| CC1(C)CCC(CCl)=C1C=O | 5.7 ± 2.1 | -54.6 ± 0.8 | [1,5] shift of a group |

* * *

# C=C(N)/C(N)=C(/F)C(=C)Cl

| product | barrier (kcal/mol) | reaction energy (kcal/mol) | kind |
|---|---|---|---|
| NC1=C(N)C(F)=C(Cl)CC1 | 24.0 ± 0.7 | -22.2 ± 0.7 | ring closure (ring of 6) |
| C=C(Cl)/C(F)=C(/[NH-])C(C)=[NH2+] | 46.3 ± 0.7 | 24.4 ± 0.7 | [1,4] hydrogen shift |
| C=C([NH-])C(=[NH2+])C(F)C(=C)Cl | 51.9 ± 0.7 | 30.7 ± 2.1 | [1,4] hydrogen shift |
| CC1(Cl)CC(=N)C(N)=C1F | 55.8 ± 0.7 | -29.8 ± 0.7 |  |
| C=C(Cl)/C(F)=C(/N)C(C)=N | 63.2 ± 0.7 | -2.6 ± 0.7 | [1,3] hydrogen shift |